Computed reactions and their energies (gas phase, electronic energies; from a machine-learned potential, ±0.5 kcal/mol)

# C[C@@H]1O[C@]1(Cl)C#N
* CC(Cl)C(=O)C#N, energy change -20.5 kcal/mol
* C=CC(O)(Cl)C#N, energy change -8.9 kcal/mol
* C=COC(Cl)=C=N, energy change +28.9 kcal/mol